Calculated reaction energies (electronic energies, gas phase; products apart; closed-shell steps only)

From CB(C)P(O)#CC=O
1. CB(C)P(O)C=C=O; reaction energy -39.5 ± 0.6 kcal/mol
2. CB(C)P(O)C#CO; reaction energy -7.0 ± 0.6 kcal/mol

---

From C=C1CCC(=O)OC1F
1. O=C1CC/C(=C\F)CO1; reaction energy 7.8 ± 0.6 kcal/mol
2. O=C1CC/C(=C/F)CO1; reaction energy 7.7 ± 0.6 kcal/mol
3. C=C(CCC=O)C(=O)F; reaction energy 4.0 ± 0.6 kcal/mol
4. C=C(CC=C=O)C(O)F; reaction energy 28.3 ± 0.6 kcal/mol
5. C=C1[C@H](F)O[C@]2(O)C[C@H]12; reaction energy 32.8 ± 0.6 kcal/mol

---

From N[C@H]1CCC2=NOCO[C@@H]21
1. N=C1CC[C@H](N)[C@H]1OC=O; reaction energy -43.1 ± 0.7 kcal/mol
2. C1=C2OCON=C2CC1.N; reaction energy 8.2 ± 0.7 kcal/mol
3. COC1=C(N=O)CCC1N; reaction energy 24.1 ± 0.7 kcal/mol
4. CCC1=NOCOC1C=N; reaction energy 12.4 ± 0.7 kcal/mol

---

From C=C=C1[C@H](C)[C@H]1CC
1. CC#CC(C)/C=C\C; reaction energy -15.3 ± 0.3 kcal/mol
2. C=C1/C(=C/CC)C1C; reaction energy -1.6 ± 0.3 kcal/mol

---

From C1CC2ON=C12
1. N#CCCC=O; reaction energy -94.4 ± 0.4 kcal/mol
2. O=NC1=CCC1; reaction energy -15.6 ± 2.0 kcal/mol
3. C=C1CC2ON12; reaction energy -14.8 ± 0.4 kcal/mol

---

From O=C(Br)N1[C]C(Cl)=CC1
1. O=C(Br)C1=NCC=C1Cl; reaction energy -33.2 ± 0.6 kcal/mol
2. C=CC(Cl)=C=NC(=O)Br; reaction energy -4.9 ± 0.6 kcal/mol
3. O=C(Br)[N+]1=CCC(Cl)=[C-]1; reaction energy 26.0 ± 0.7 kcal/mol
4. O=C(Br)N1[C@H]2C(Cl)=C[C@H]21; reaction energy 15.8 ± 0.7 kcal/mol